Isomers, calculated energies in eV (electronic energies, gas phase; best shapes found; from a machine-learned potential)

| isomer | energy |
|---|---|
| CC(=O)CC(F)CC(=O)O | 0.00 |
| C/C(O)=C/C(F)CC(=O)O | 0.43 ± 0.03 |
| C=C(O)CC(F)CC(=O)O | 0.53 ± 0.03 |
| C[C@]1(O)C[C@H](F)C=C(O)O1 | 0.75 ± 0.03 |
| CC(=O)CC(F)C=C(O)O | 1.13 ± 0.03 |

| isomer | energy |
|---|---|
| CC#CCCF | 0.00 |
| C=C=C(C)CF | 0.09 ± 0.02 |
| CC(F)=C1CC1 | 0.21 ± 0.02 |
| FCCC1=CC1 | 0.99 ± 0.02 |

| isomer | energy |
|---|---|
| O=C=CC1CC=N1 | 0.00 |
| N=CCC=C=C=O | 0.19 ± 0.02 |
| C=C/N=C/C#CO | 0.93 ± 0.02 |
| C=C/N=C\C#CO | 0.94 ± 0.02 |
| [C-]#[N+]C(C)C#CO | 1.05 ± 0.02 |
| OC#CC1CC=N1 | 1.35 ± 0.02 |
| O=C=C1C2CCN12 | 1.36 ± 0.02 |

| isomer | energy |
|---|---|
| C=C=C(CC)C(=O)Br | 0.00 |
| C=C=C(Br)C(=O)CC | 0.35 ± 0.02 |
| C#C/C(Br)=C(\O)CC | 0.71 ± 0.02 |
| C=C=C(Br)/C(O)=C/C | 0.77 ± 0.02 |

| isomer | energy |
|---|---|
| C[C@@]12CN[C@@H](CPC1)[C@H]2F | 0.00 |
| C[C@]1(F)CPC=C[C@@H]1CN | 0.33 ± 0.03 |
| C[C@]1(F)CPC[C@@H]2NC[C@@H]21 | 0.72 ± 0.03 |
| C=PCC(C)(F)C1CNC1 | 1.75 ± 0.03 |
| C[C@]1(F)CPC[C@@H]2[NH2+]C[C-]21 | 3.16 ± 0.03 |

| isomer | energy |
|---|---|
| C=CC(=N)OC(=O)CS(C)(=O)=O | 0.00 |
| C=C/C=N\OC(=O)CS(C)(=O)=O | 1.40 ± 0.04 |
| C=C/C=N\O/C(O)=C/S(C)(=O)=O | 1.90 ± 0.04 |
| C=C/C=N\OC(=O)C=S(C)(=O)O | 2.85 ± 0.04 |
| C=C/C=N\OC(=O)CS(=C)(=O)O | 3.35 ± 0.04 |
| C=CC1NOC(=O)CS(=C)(=O)O1 | 3.63 ± 0.04 |
| C=C/C=N\OC1(O)CS(=C)(=O)O1 | 3.94 ± 0.04 |

| isomer | energy |
|---|---|
| O=C=Cc1cn[nH]c1 | 0.00 |
| O=C=CC1=CN=NC1 | 1.01 ± 0.02 |
| O=C=CC1C=NN=C1 | 1.16 ± 0.02 |
| O=C1C=C2C=NN1C2 | 3.96 ± 0.02 |

| isomer | energy |
|---|---|
| C[C@]1(O)CSC[C@H]1F | 0.00 |
| CSC(CF)C(C)=O | 0.38 ± 0.02 |
| CSCC(F)C(C)=O | 0.39 ± 0.02 |
| CSC/C(F)=C(/C)O | 0.83 ± 0.02 |
| C=C(O)C(F)CSC | 0.90 ± 0.02 |

| isomer | energy |
|---|---|
| CC[C@H]1C(=C=O)CCC[C@@H]1O | 0.00 |
| CC[C@H]1C2=C(O)O[C@H]1CCC2 | 1.25 ± 0.02 |
| CC[C@@H]1[C@@H]2CCC[C@@H]1C(=O)O2 | 3.08 ± 0.02 |

| isomer | energy |
|---|---|
| NCCC(F)c1cccs1 | 0.00 |
| F[C@H]1CCN[C@@]12CC=CS2 | 0.22 ± 0.03 |
| F[C@H]1CCN[C@@H]2C=CS[C@@H]12 | 0.32 ± 0.03 |
| F[C@H]1CCN[C@]12CC=CS2 | 0.32 ± 0.03 |
| NCC/C(F)=C1\C=CCS1 | 0.64 ± 0.03 |
| N[C@H]1C[C@H](F)[C@]12CC=CS2 | 0.83 ± 0.03 |
| NCC/C(F)=C\C=C/C=S | 1.30 ± 0.03 |
| NC[C@H]1[C@H](F)[C@@]12C=CCS2 | 1.41 ± 0.03 |